Calculated relative energies of isomers, kcal/mol (gas phase, no zero-point energy; best shapes found; ±0.6 kcal/mol)

isomer,energy
CN1CC(=S)CC1=S,0.0
C/N=C1\CSC(=S)C1,6.3
CNCC1=CC(=S)S1,33.6
CN1CC12CC(=S)S2,36.7